Calculated start, saddle point and product (electronic energies, gas phase; machine-learned potential, ±0.6 kcal/mol)

C[C@H](O)OCC[C@](C)(F)Br → CC(F)(Br)CCO.CC=O (loss of acetaldehyde)

Start (Å)
C -1.830 -2.772 -1.373
C -1.857 -1.540 -0.505
O -2.876 -0.645 -0.877
O -0.589 -0.948 -0.588
C -0.398 0.093 0.359
C 0.990 0.645 0.114
C 1.480 1.616 1.163
C 2.866 2.144 0.908
F 1.471 0.990 2.386
Br 0.249 3.142 1.311
H -1.048 -3.451 -1.043
H -1.624 -2.485 -2.405
H -2.791 -3.278 -1.329
H -2.081 -1.786 0.537
H -2.773 -0.467 -1.816
H -1.156 0.865 0.231
H -0.479 -0.310 1.373
H 1.033 1.128 -0.861
H 1.698 -0.186 0.106
H 3.169 2.801 1.719
H 3.556 1.301 0.851
H 2.893 2.694 -0.029

Saddle point (Å), 47.1 kcal/mol above the start
C -1.931 -2.985 -1.041
C -2.206 -1.591 -0.562
O -2.869 -0.771 -1.339
O -0.761 -0.750 -0.771
C -0.336 0.027 0.353
C 0.935 0.756 -0.038
C 1.457 1.693 1.030
C 2.834 2.232 0.750
F 1.484 1.023 2.232
Br 0.217 3.197 1.255
H -1.179 -3.480 -0.431
H -1.612 -2.952 -2.080
H -2.862 -3.548 -0.981
H -2.354 -1.507 0.523
H -1.643 -0.272 -1.354
H -1.125 0.724 0.640
H -0.145 -0.652 1.182
H 0.773 1.325 -0.953
H 1.716 0.017 -0.237
H 3.138 2.911 1.542
H 3.530 1.394 0.707
H 2.845 2.759 -0.200

Product (Å), 7.9 kcal/mol from the start
C -3.118 -2.706 -0.336
C -3.346 -1.365 -0.954
O -2.474 -0.556 -1.182
O 0.051 -1.446 -0.178
C 0.551 -0.448 0.692
C 1.318 0.608 -0.093
C 1.998 1.660 0.751
C 2.878 2.606 -0.022
F 2.764 1.043 1.710
Br 0.647 2.717 1.720
H -3.787 -2.831 0.515
H -2.082 -2.825 -0.032
H -3.385 -3.472 -1.067
H -4.388 -1.123 -1.220
H -0.726 -1.082 -0.623
H -0.255 0.017 1.263
H 1.219 -0.942 1.392
H 0.652 1.106 -0.798
H 2.098 0.103 -0.670
H 3.325 3.335 0.648
H 3.665 2.026 -0.504
H 2.298 3.124 -0.782

Changing bonds at start, saddle and product (Å; atoms numbered as listed): C2-O4 1.40, 1.68, 3.49; O3-H15 0.96, 1.32, 1.91; O4-H15 2.55, 1.16, 0.97


C=C(CS)C(C)(O)Br → Br.C=C(CS)C(C)=O (loss of hydrogen bromide)

Start (Å)
C -1.412 -0.835 1.070
C -0.511 -0.465 0.157
C -0.924 -0.188 -1.263
S -1.768 1.432 -1.299
C 0.933 -0.241 0.528
C 1.444 1.147 0.227
O 1.231 -0.526 1.841
Br 1.983 -1.530 -0.631
H -2.445 -0.982 0.786
H -1.156 -0.970 2.110
H -0.063 -0.160 -1.923
H -1.606 -0.958 -1.611
H -1.786 1.571 -2.630
H 2.506 1.194 0.450
H 1.276 1.411 -0.812
H 0.905 1.853 0.860
H 0.957 -1.429 2.031

Saddle point (Å), 24.4 kcal/mol above the start
C -1.380 -0.921 1.072
C -0.504 -0.404 0.194
C -0.856 -0.135 -1.238
S -1.743 1.459 -1.342
C 0.774 0.058 0.722
C 1.334 1.376 0.359
O 1.356 -0.574 1.669
Br 1.613 -2.396 -0.551
H -2.376 -1.191 0.752
H -1.124 -1.060 2.112
H 0.043 -0.112 -1.847
H -1.491 -0.940 -1.596
H -1.677 1.582 -2.672
H 2.382 1.426 0.632
H 1.187 1.565 -0.701
H 0.768 2.142 0.894
H 1.260 -1.553 1.430

Product (Å), 3.5 kcal/mol from the start
C -1.186 -1.304 0.537
C -0.536 -0.269 -0.009
C -1.150 0.532 -1.121
S -2.013 1.970 -0.392
C 0.811 0.106 0.529
C 1.486 1.335 -0.009
O 1.366 -0.583 1.367
Br 1.630 -3.889 1.434
H -2.160 -1.601 0.175
H -0.752 -1.863 1.351
H -0.399 0.892 -1.818
H -1.868 -0.080 -1.659
H -2.166 2.659 -1.528
H 2.345 1.570 0.610
H 1.827 1.135 -1.027
H 0.799 2.177 -0.051
H 1.532 -2.462 1.497

Changing bonds at start, saddle and product (Å; atoms numbered as listed): C5-Br8 2.03, 2.89, 4.18; O7-H17 0.96, 1.01, 1.89; Br8-H17 2.85, 2.18, 1.43


C[C@@H]1OC[C@H]1CO → C=CC(CO)CO

Start (Å)
C -0.615 2.076 0.659
C 0.053 0.731 0.780
O 1.487 0.817 0.599
C 1.418 0.041 -0.618
C -0.079 -0.218 -0.421
C -0.427 -1.636 -0.060
O -0.290 -2.425 -1.233
H -1.697 1.969 0.743
H -0.271 2.744 1.448
H -0.381 2.529 -0.304
H -0.181 0.267 1.743
H 2.052 -0.845 -0.573
H 1.685 0.639 -1.489
H -0.725 0.139 -1.222
H 0.250 -1.983 0.727
H -1.452 -1.684 0.325
H -0.454 -3.341 -1.008

Saddle point (Å), 63.4 kcal/mol above the start
C -0.664 2.071 0.635
C -0.249 0.737 0.847
O 1.551 1.056 0.289
C 1.196 0.153 -0.770
C -0.221 -0.227 -0.325
C -0.361 -1.668 0.102
O -0.286 -2.459 -1.073
H -1.255 2.270 -0.250
H -0.849 2.701 1.493
H 0.640 2.036 0.270
H -0.076 0.354 1.845
H 1.849 -0.720 -0.756
H 1.269 0.625 -1.750
H -1.001 0.014 -1.049
H 0.448 -1.918 0.796
H -1.316 -1.820 0.615
H -0.298 -3.384 -0.823

Product (Å), -5.0 kcal/mol from the start
C -1.642 1.751 0.562
C -0.607 0.925 0.709
O 2.218 0.338 0.085
C 1.196 0.273 -0.902
C -0.171 -0.078 -0.315
C -0.151 -1.474 0.288
O 0.085 -2.396 -0.768
H -2.249 1.733 -0.334
H -1.913 2.460 1.330
H 2.112 1.157 0.570
H -0.032 0.963 1.629
H 1.497 -0.506 -1.597
H 1.127 1.219 -1.447
H -0.890 -0.081 -1.139
H 0.640 -1.530 1.040
H -1.110 -1.678 0.771
H 0.267 -3.255 -0.386

Changing bonds at start, saddle and product (Å; atoms numbered as listed): C1-H10 1.09, 1.35, 3.80; C2-O3 1.45, 1.91, 2.95; O3-H10 2.69, 1.34, 0.96